Isomers, calculated energies in eV (gas phase, no zero-point energy; best shapes found; machine-learned potential, ±0.03 eV)

C/C(CP)=N/C(N)NCO  0.00
C[C@@H](CP)N1OCN[C@@H]1N  1.46
CC(CP)NOC/N=C/N  1.59
C=N[C@H](N)N(O)[C@@H](C)CP  1.97